Calculated reaction energies (gas phase, no zero-point energy; reactants and products apart; closed-shell steps only; machine-learned potential)

# C/C=N/[C@@](C)(O)[Si@H]1C[C@@]1(C)Br
* C/C(O)=N/[C@@H](C)[Si@H]1C[C@@]1(C)Br, energy change -9.1 ± 0.8 kcal/mol
* C=C/N=C(/C)[Si@H]1C[C@@]1(C)Br.O, energy change 16.3 ± 0.8 kcal/mol


# [BH2-]1[SH+]C12COCCO2
* [BH2-]1SC12COCC[OH+]2, energy change 25.0 ± 0.6 kcal/mol
* [SH2+][BH2-]C1=COCCO1, energy change 9.5 ± 0.6 kcal/mol
* OCCOCC1=[S+][BH2-]1, energy change 17.2 ± 0.6 kcal/mol
* COCCOC1=[S+][BH2-]1, energy change 13.4 ± 0.6 kcal/mol
* C=COC1(CO)[BH2-][SH+]1, energy change 11.6 ± 0.6 kcal/mol


# C=C(Br)CCS.CN[SiH](C)C
* CN[Si](C)(C)CC(Br)CCS, energy change -33.7 ± 0.8 kcal/mol
* C[SiH](C)NCC(C)(Br)CCS, energy change -29.3 ± 0.8 kcal/mol


# C=NC#COC.O=C(Br)C1=COO1
* COC1=C=NC[C@@H]2OO[C@]12C(=O)Br, energy change -37.2 ± 0.9 kcal/mol
* COC1=C=NC[C@@]2(C(=O)Br)OO[C@@H]12, energy change -38.0 ± 0.9 kcal/mol


# NC1=C2OSCC(C1)O2
* N[C@@]12C[C@@H](CS1)OC2=O, energy change -75.4 ± 0.6 kcal/mol
* [NH2+]=C1CC(C[S-])OC1=O, energy change -23.1 ± 2.1 kcal/mol


# CC(N)([SiH3])Cl.O=C=C=C=C=S
* CC([SiH3])(Cl)NC(=O)C#CC=S, energy change -45.2 ± 2.2 kcal/mol
* CC(N)(Cl)[SiH2]C(=C=C=S)C=O, energy change -44.4 ± 2.2 kcal/mol
* CC(N)(Cl)[SiH2]C(=S)C#CC=O, energy change -39.6 ± 2.2 kcal/mol
* CC(N)(Cl)[SiH2]C(=O)C#CC=S, energy change -36.3 ± 2.2 kcal/mol
* CC([SiH3])(Cl)NSC=C=C=C=O, energy change -19.2 ± 2.2 kcal/mol


# C#CC(C)C#C.N=CC(O)Br
* C#CC(C)=C=C[C@@H](N)[C@@H](O)Br, energy change -28.9 ± 0.8 kcal/mol
* Br.C#CC(C)C#C.N=CC=O, energy change 15.8 ± 0.8 kcal/mol
* C#C[C@@H](C)C(=C)O[C@@H](Br)C=N, energy change -27.6 ± 0.8 kcal/mol


# N=C1CNCC1=S
* N=C1CN2CC12S, energy change 30.7 ± 0.5 kcal/mol
* NC1=CNCC1=S, energy change -12.4 ± 0.5 kcal/mol
* C=NCC(=N)C=S, energy change 14.6 ± 0.5 kcal/mol
* CNCC(=S)C#N, energy change 6.0 ± 0.5 kcal/mol


# N/C=C/OCBr.OC1(F)CON1
* F.N=CCOCBr.O=C1CON1, energy change -0.5 ± 0.8 kcal/mol
* NC[C@@H](OCBr)N1OC[C@]1(O)F, energy change -26.3 ± 0.8 kcal/mol


# CC/C(C)=C(/O)C(C)C
* CCC(C)C(=O)C(C)C, energy change -12.0 ± 0.4 kcal/mol
* CCC(C)=C=C(C)C.O, energy change 23.7 ± 0.4 kcal/mol
* C.CCC(=C=O)C(C)C, energy change 14.6 ± 0.4 kcal/mol
* CCC.CCC(C)=C=O, energy change 18.3 ± 0.4 kcal/mol


# C=NBC(F)N(O)CNC
* C=NBO.CNC/N=C\F, energy change -52.8 ± 0.7 kcal/mol


# C=C=NOC(C)=O
* CC(=O)OCC#N, energy change -59.0 ± 0.5 kcal/mol
* C=C=NOC(=C)O, energy change 23.7 ± 0.5 kcal/mol